Reactions found by calculation (gas phase, electronic energies; products apart; closed-shell steps only; from a machine-learned potential)

C#C[C@H]1C[CH2:1][C@H:2]([S:3]C)C1 → C#CC1C[CH:1]=[CH:2]C1.C[SH:3] (loss of methanethiol): broken C1-H4, C2-S3; formed S3-H4; barrier 303 ± 9 kJ/mol, energy change +94 ± 3 kJ/mol